Isomers, calculated energies in eV (gas phase, no zero-point energy; best shapes found; ±0.03 eV)

C[C@@H]1C(=O)C[C@@H]2C=NC[C@@H]21 < C=C1ON2C=C[C@H](C2)[C@@H]1C < CC1=C2C[C@H]3C[C@@H]1CN3O2
0.00, 2.79, 4.14

C=C=C/C(=N\C)N[SiH2]C=C < C=C=C=C1N[SiH2]C(C)N1C < C=C=CC1=[N+](C)C(C)[SiH-]N1 < C=C=C=C1[N-][SiH2]C(C)[NH+]1C
0.00, 0.22, 0.63, 1.56

C=COC(Cl)C(=O)O < OC1=C(Cl)OCCO1 < O=C=C(Cl)OCCO
0.00, 0.61, 1.50

Cc1ccc(C2NN=CC2=O)cc1 < Cc1ccc(CC(=O)C=[N+]=[N-])cc1 < CC1=C[C@H]2N=[N+]=C=C([O-])C[C@@H]2C=C1
0.00, 0.29, 3.19

CCB1CC(C)CS1 < CCB1CCCCS1 < C=CCSB(C)CC
0.00, 0.09, 0.96

C=C1CC(=S)OCO1 < C=C(CC=S)OC=O < C=C=CC(=S)OCO < C=C(C=C=S)OCO
0.00, 0.05, 0.71, 0.86

C=NP1CCOC1C < C=CP(N=C)C(C)O < C=CP(CCO)N=C < C=COCC/P=N/C < C=COC(C)/P=N\C
0.00, 0.43, 0.54, 0.90, 0.93

C#C/C=C(/S)NC(=O)CN < C=C=CC(=S)/N=C(\O)CN < C=C=C/C(S)=N/C(=O)CN
0.00, 0.12, 0.15

CC(=O)C1C=CC(C2CC2)=[NH+]1 < CC(=O)C1C=CC(=C2CC2)[NH2+]1 < CC(=O)[NH+]1C=CC=C1C1CC1
0.00, 1.00, 1.07

CC(C)=C/C(C)=C/F < C=C(C)/C=C(/C)CF < CC1=CC(C)(C)C1F
0.00, 0.10, 0.22